Computed reactions, easiest found (gas phase, no zero-point energy; reactants and products apart; machine-learned potential, ±0.8 kcal/mol)

# C=CC(OC/C=C/N)C(F)(F)F

| product | barrier (kcal/mol) | reaction energy (kcal/mol) | kind |
|---|---|---|---|
| NC1CC=C(C(F)(F)F)OCC1 | 45.4 | -17.6 |  |
| C/C=C/C(F)(F)F.N/C=C/C=O | 46.0 | -5.6 |  |
| C=CC(O)C(F)(F)F.C=CC=N | 60.9 | 11.7 |  |

---

# COC(N)CP.O=NC1CC1=O

| product | barrier (kcal/mol) | reaction energy (kcal/mol) | kind |
|---|---|---|---|
| COC(CP)NC(=O)C/C=[NH+]/[O-] | 1.5 | -65.9 |  |
| CO[C@H](N)CPO[C@H]1C[C@@H]1N=O | 44.3 | -37.0 | addition |

---

# CC(C)(F)[BH2-][O+]1C2ONCN21

| product | barrier (kcal/mol) | reaction energy (kcal/mol) | kind |
|---|---|---|---|
| C1=NCNO1.CC(C)(F)B=O.[H][H] | 6.5 | -70.6 |  |
| CC(C)(F)[BH2-]O[N+]1=CONC1 | 12.5 | -21.4 | ring opening |
| CC(C)(F)[BH-](O)[N+]1=CONC1 | 13.0 | -103.9 |  |
| C=C(C)[BH2-][O+]1C2ONCN21.F | 50.8 | 8.5 | loss of hydrogen fluoride |

---

# C=CCOC/C=C\N

| product | barrier (kcal/mol) | reaction energy (kcal/mol) | kind |
|---|---|---|---|
| C=CC.N/C=C\C=O | 48.1 | -8.5 | loss of propene |
| C=CC=O.C=CCN | 50.5 | 8.2 |  |
| C=C=C.N/C=C\CO | 80.4 | 25.7 |  |
| CC1COC/C1=C\N | 91.6 | -18.8 |  |